Easiest reactions found, calculated (gas phase, no zero-point energy; products apart; closed-shell steps only; from a machine-learned potential)

From CNN1C=NCCC1=S
1. C=N.SC1=NC=NCC1; Ea = 209 ± 3 kJ/mol, ΔE 50 ± 3 kJ/mol
2. CNN1C=NCC=C1S; Ea = 275 ± 3 kJ/mol, ΔE 82 ± 3 kJ/mol  ([1,3] hydrogen shift)
3. C=N.S=C1CCNC=N1; Ea = 289 ± 3 kJ/mol, ΔE 30 ± 3 kJ/mol
4. CNN1[C@H]2N=CC[C@]21S; Ea = 365 ± 9 kJ/mol, ΔE 152 ± 3 kJ/mol